[R]C=C=O with phosphine (addition): computed barriers for 6 substituents R (gas phase, no zero-point energy; relative to separate molecules; lowest routes found; from a machine-learned potential, ±0.019 eV)

R = methylthio: CSC=C=O.P → CS/C=C(\O)P

R,barrier / eV,reaction energy / eV
ethynyl,1.53,-0.96
difluoromethyl,1.53,-0.76
vinyl,1.58,-0.76
acetyl,1.64,-0.97
methylthio,1.68,-0.88
silyl,1.90,-0.40